Isomers, calculated energies in eV (electronic energies, gas phase; best shapes found)

| isomer | energy |
|---|---|
| CC(C)[C@@]1(C)C[C@H](O)CC1=O | 0.00 |
| CC(C)C(C)(C)C(=O)CC=O | 0.38 ± 0.02 |
| C[C@@H]1CO[C@@H](CC=O)C1(C)C | 0.57 ± 0.02 |
| CC(C)C(C)(C)C(=O)/C=C/O | 0.60 ± 0.02 |

---

| isomer | energy |
|---|---|
| CC#CCC(=S)Oc1ccccc1 | 0.00 |
| CC#C/C=C(\S)Oc1ccccc1 | 0.30 ± 0.04 |
| CC#C[C@@H]1C(=S)OC2=CCC=C[C@H]21 | 0.65 ± 0.04 |
| CC1=C=CC(=S)O[C@@H]2C=CC=C[C@@H]12 | 1.39 ± 0.04 |
| CC1=C=CC(Oc2ccccc2)S1 | 1.57 ± 0.10 |
| CC1=C2CC(=S)OC3=C[C@@H]2C=C[C@H]31 | 3.00 ± 0.04 |